Calculated relative energies of isomers, kcal/mol (gas phase, no zero-point energy; best shapes found)

isomer,energy
C=C1[C@H](C)C[C@]1(C)C(C)=N,0
C=CCC(C)(C=C)C(C)=N,2 ± 1
C[C@@H]1C[C@]2(C)C(=N)C[C@]12C,2 ± 1
C#CC(C)C/C(C)=C(\C)N,13 ± 1
CC1=NC[C@H]2[C@H](C)C[C@]12C,15 ± 1

isomer,energy
C=CC(=O)NC(=O)N=O,0
C[C@H]1O[C@]1(N=O)N=C=O,15 ± 2
CC1O/C1=N\C(=O)N=O,36 ± 2

isomer,energy
CCC(C)COC=N,0
C[C@H](C=N)[C@H](C)CO,6 ± 1
CCC(CO)CC=N,7 ± 1

isomer,energy
O=C(F)CC1NN1,0
N=[NH+]/C=C(\[O-])CF,13 ± 1
N=[NH+]/C=C(/[O-])CF,16 ± 1
O=C(CF)C1NN1,20 ± 1
OC(CF)=C1NN1,42 ± 1
O[C@]1(CF)[C@H]2NN21,46 ± 1

isomer,energy
CSSCC(=O)O,0
OC1(O)CSSC1,9 ± 1
CSSC=C(O)O,18 ± 1

isomer,energy
O=C1CC(O)CO1,0
CC(=O)OCC=O,6 ± 1
C=C(O)OCC=O,32 ± 1
C=C(O)O/C=C/O,43 ± 1

isomer,energy
CC1(CBr)C=COC1,0
C=C1OCC1(C)CBr,15 ± 1
C#CC(C)(CO)CBr,25 ± 1
C#CC(Br)(CC)CO,25 ± 1
CC1(CO)C/C1=C\Br,29 ± 1

isomer,energy
NC1=NCCC1S,0
N=C1CCCN1S,13 ± 1
NC12CCCN1S2,22 ± 1
NC1=CCCN1S,23 ± 1
NC1=CCC[NH+]1[S-],32 ± 1
NC1=[N+](S)[CH-]CC1,64 ± 1

isomer,energy
C=C1C(C)=C2[C@H](F)SC[C@@]12C,0
CC1=C2CSCC2(C)/C1=C\F,1 ± 1
C=C1C(=C)C(C)(CS)/C1=C\F,13 ± 1

isomer,energy
CCOC1S/C(=N\C)C=C1Cl,0
CCOc1sc(NC)cc1Cl,1 ± 1
CN[C@H]1C=C(Cl)[C@@]2(O[C@H]2C)S1,13 ± 1
CCO[C@H]1S[C@@]2(C=C1Cl)CN2,21 ± 1